Computed activation energies (electronic energies, gas phase; from a machine-learned potential, ±0.6 kcal/mol)

From [BH3-]OC(=[NH2+])/C=C/C=C

| product | barrier (kcal/mol) | kind |
|---|---|---|
| BOC(N)/C=C/C=C | 23 | [1,3] hydrogen shift |